Computed barriers and reaction energies (gas phase, electronic energies; products apart; closed-shell steps only)

CC#CC(=[S:1])[N:2]1C[CH2:3]1 → CC#CC1=[N:2]C[CH2:3][S:1]1 ([1,3] shift of a group): broken N2–C3; formed S1–C3; Ea = 40.6 ± 0.6 kcal/mol, reaction energy -30.8 ± 0.6 kcal/mol

C(#C[CH3:1])C(N1CC1)=[S:2] → C(=C=[CH2:1])=C(N1CC1)[SH:2] ([1,5] hydrogen shift): broken C1–H3; formed S2–H3; Ea = 53.8 ± 0.6 kcal/mol, reaction energy 19.1 ± 0.6 kcal/mol

C[C:1]#C[C:2](=S)[N:3]1C[CH2:4]1 → C1[N:3]=[CH:4]1.C[CH:1]=C=[C:2]=S (fragmentation): broken C2–N3, C4–H5; formed C1–H5; Ea = 66.9 ± 0.6 kcal/mol, reaction energy 37.9 ± 0.6 kcal/mol

---

C=CS[C:1]12[CH2:2][N:3]1[C:4]2=O → C=CS[C:1](=[CH2:2])[N:3]=[C:4]=O (rearrangement): broken C1–C4, C2–N3; Ea = 30.7 ± 0.6 kcal/mol, reaction energy -42.8 ± 0.6 kcal/mol

O=[C:5]1[C:3]2([S:2]C=[CH2:1])C[N:4]21 → O=[C:5]([CH2:1]C=[S:2])[C:3]1=[N:4]C1 (rearrangement): broken S2–C3, N4–C5; formed C1–C5; Ea = 42.8 ± 0.6 kcal/mol, reaction energy -3.5 ± 0.6 kcal/mol

C=[CH:1][S:2][C:3]12C[N:4]1C2=[O:5] → C=[CH:1][O:5]C1=[N:4]C[C:3]1=[S:2] (rearrangement): broken C1–S2, C3–N4; formed C1–O5; Ea = 52.6 ± 0.6 kcal/mol, reaction energy -9.9 ± 0.6 kcal/mol

O=C1[C:3]2([S:2]C=[CH2:1])[CH2:4][N:5]12 → O=C1[C:3](=[CH2:4])[N:5]1[CH2:1]C=[S:2] (rearrangement): broken S2–C3, C4–N5; formed C1–N5; Ea = 56.0 ± 0.6 kcal/mol, reaction energy 3.2 ± 0.6 kcal/mol

---

O=C=C1N[CH:1]2CC[N:2]12 → O=C=C1[NH+]=[CH:1]CC[N-:2]1 (ring opening): broken C1–N2; Ea = 20.1 ± 0.7 kcal/mol, reaction energy -12.2 ± 2.1 kcal/mol

O=C=C1N2CC[CH:2]2[NH:1]1 → O=C=C([N+]1=[CH:2]CC1)[NH-:1] (ring opening): broken N1–C2; Ea = 40.3 ± 0.6 kcal/mol, reaction energy 13.6 ± 2.1 kcal/mol

O=[C:1]=C1N2CC[CH:3]2[NH:2]1 → O=[C:1]1C(=[NH:2])N2CC[CH:3]21 ([1,3] shift of a group): broken N2–C3; formed C1–C3; Ea = 40.5 ± 2.1 kcal/mol, reaction energy -33.3 ± 0.6 kcal/mol

O=C=C1[NH:1][CH:2]2CC[N:3]12 → O=C=C1[N:1]=[CH:2]CC[NH:3]1 (rearrangement): broken N1–H4, C2–N3; formed N3–H4; Ea = 83.5 ± 0.7 kcal/mol, reaction energy -45.7 ± 0.6 kcal/mol

---

C[C@H]1C[C@@H:3]([CH3:4])[S:2]/C1=[CH:1]\C → CC(C[CH:3]=[CH2:4])C([CH2:1]C)=[S:2] (rearrangement): broken S2–C3, C4–H5; formed C1–H5; Ea = 61.6 ± 0.6 kcal/mol, reaction energy 20.6 ± 0.6 kcal/mol

C[C@@H]1/C(=[CH:1]/C)[S:2][C@H:3](C)[CH2:4]1 → CC(C([CH2:1]C)=[S:2])/[CH:4]=[CH:3]/C (rearrangement): broken S2–C3, C4–H5; formed C1–H5; Ea = 78.2 ± 0.6 kcal/mol, reaction energy 19.6 ± 0.6 kcal/mol

C[C@H]1C[C@@H:3](C)[S:2]/C1=C\[CH3:1] → CC(C[CH2:3]C)C(C=[CH2:1])=[S:2] (rearrangement): broken C1–H4, S2–C3; formed C3–H4; Ea = 87.1 ± 2.1 kcal/mol, reaction energy 19.9 ± 0.6 kcal/mol

C/C=C1/[C@@H](C)C[C@@H:2]([CH3:3])[S:1]1 → C/C=C1/C(C)C[CH2:2][CH2:3][S:1]1 (rearrangement): broken S1–C2, C3–H4; formed S1–C3, C2–H4; Ea = 97.4 ± 0.6 kcal/mol, reaction energy 2.8 ± 0.6 kcal/mol